Easiest reactions found, calculated (gas phase, no zero-point energy; products apart; closed-shell steps only; from a machine-learned potential)

{"reactant": "C#CC/C=C/N(C)C", "reactions_kj_mol": [{"product": "CN(C)C1C=CC=C1", "barrier": 271, "reaction_energy": -111, "error": 2}, {"product": "CN(C)/C=C/C1C=C1", "barrier": 292, "reaction_energy": 80, "error": 2}, {"product": "C#CN(C)C.C=C=C", "barrier": 313, "reaction_energy": 175, "error": 2}, {"product": "C#CC/C=C/[NH+]([CH2-])C", "barrier": 355, "reaction_energy": 271, "error": 2, "type": "[1,2] hydrogen shift"}, {"product": "C=C1C/C1=C\\N(C)C", "barrier": 357, "reaction_energy": 44, "error": 9}, {"product": "CN(C)[C@@H]1[C@@]23C[C@@]12C3", "barrier": 394, "reaction_energy": 121, "error": 2}]}

* * *

{"reactant": "CC[C@]1(C)CN[C@@H](O)[C@@H]1C", "reactions_kj_mol": [{"product": "CC[C@](C)(CN)[C@@H](C)C=O", "barrier": 162, "reaction_energy": 36, "error": 3}, {"product": "CC[C@]1(C)CN=C[C@@H]1C.O", "barrier": 205, "reaction_energy": 35, "error": 3, "type": "loss of water"}, {"product": "CC[C@]1(C)C[NH2+][C@@H](O)[C-]1C", "barrier": 307, "reaction_energy": 273, "error": 3, "type": "hydrogen shift"}, {"product": "C=N[C@@H](O)[C@H](C)[C@H](C)CC", "barrier": 442, "reaction_energy": 67, "error": 3}]}

* * *

{"reactant": "C(=C/c1ccncc1)/Cc1cccs1", "reactions_kj_mol": [{"product": "C1=CC2=C[C@H](Cc3cccs3)[C@@H]2C=N1", "barrier": 263, "reaction_energy": 180, "error": 4, "type": "ring closure (ring of 4)"}]}